Partners for C=CC1=CC1: lowest computed barriers found (gas phase, electronic energies; relative to separate molecules)

- acetic acid → C=C[C@@H]1C[C@H]1OC(C)=O (barrier 28.8 ± 0.4 kcal/mol, reaction energy -33.8 ± 0.4 kcal/mol)
- isoprene → C=C[C@@]12CC(C)=CC[C@@H]1C2 (barrier 13.9 ± 0.4 kcal/mol, reaction energy -65.5 ± 0.4 kcal/mol)
- silane → C/C=C1/CC1[SiH3] (barrier 32.2 ± 0.5 kcal/mol, reaction energy -44.8 ± 0.4 kcal/mol)
- boron trifluoride → C=C[C@@]1(F)C[C@@H]1B(F)F (barrier 22.4 ± 0.6 kcal/mol, reaction energy -4.6 ± 0.6 kcal/mol)
- 2-methoxybutadiene → C=C[C@@]12CC(OC)=CC[C@@H]1C2 (barrier 18.8 ± 0.5 kcal/mol, reaction energy -65.4 ± 0.4 kcal/mol)
- hydrogen chloride → ClCC=C1CC1 (barrier 24.4 ± 0.4 kcal/mol, reaction energy -28.8 ± 0.4 kcal/mol)
- pyridine → C=C[C@@]12C[C@@H]1[C@H]1C=C[C@@H]2C=N1 (barrier 20.3 ± 0.8 kcal/mol, reaction energy -23.0 ± 0.8 kcal/mol)
- phenol → OC1=C[C@@H]2C=C[C@H]1[C@H](C1=CC1)C2 (barrier 34.4 ± 0.5 kcal/mol, reaction energy 4.2 ± 0.5 kcal/mol)
- cyclopentadiene → C=C[C@@]12C[C@@H]1[C@@H]1C=C[C@H]2C1 (barrier 9.5 ± 0.4 kcal/mol, reaction energy -42.5 ± 0.4 kcal/mol)
- aniline → C=C[C@@]12C[C@@H]1[C@H]1C=C[C@]2(N)C=C1 (barrier 22.6 ± 0.9 kcal/mol, reaction energy -12.1 ± 0.8 kcal/mol)